Calculated reactions, lowest barriers found (electronic energies, gas phase; ±2 kJ/mol)

**O=C=C(S)[C@@H]1C[C@@H]1O**
  O=C1C(S)=CCC1O   activation energy 185 kJ/mol   ΔE = -157 kJ/mol  ([1,3] shift of a group)
  C=C/C=C(/S)C(=O)O   activation energy 190 kJ/mol   ΔE = -147 kJ/mol
  OC1=C(S)[C@@H]2C[C@@H]2O1   activation energy 208 kJ/mol   ΔE = -43 kJ/mol
  O=C1O[C@H]2C[C@H]2[C@H]1S   activation energy 214 kJ/mol   ΔE = -123 kJ/mol
  O=C1O[C@H]2C[C@H]2[C@@H]1S   activation energy 224 kJ/mol   ΔE = -121 kJ/mol